Calculated barriers (electronic energies, gas phase; closed-shell steps only)

Reactions of CCC(CN=C=N)=C(C)C
→ CCC1(C(C)C)CN1C#N: Ea = 44.3 ± 0.7 kcal/mol
→ C=C(C)C1(CC)CN1C=N: Ea = 57.8 ± 0.7 kcal/mol
Reactions of CO[C@](C)(N)[C@@H]1CO1
→ CC(=N)C1CO1.CO: Ea = 54.3 ± 0.6 kcal/mol
Reactions of CNCSC(C)Cl
→ C=[NH+]C.CC=S.[Cl-]: Ea = 27.7 ± 0.5 kcal/mol
→ C=CSCNC.Cl: Ea = 41.5 ± 0.5 kcal/mol
Reactions of N[C@]1(Cl)CO[C@@H](O)CO1
→ Cl.N=C1COC(O)CO1: Ea = 20.4 ± 0.6 kcal/mol
→ NC(Cl)(CO)OCC=O: Ea = 50.3 ± 0.6 kcal/mol
→ NC(=O)COC(O)CCl: Ea = 59.2 ± 0.6 kcal/mol
→ N=C(Cl)COC(O)CO: Ea = 60.9 ± 0.6 kcal/mol
→ NC1(Cl)COC=CO1.O: Ea = 76.5 ± 0.7 kcal/mol
Reactions of C=CSCN(P)S
→ CC1SCN(P)S1: Ea = 39.4 ± 0.6 kcal/mol
→ PN(S)CCC=S: Ea = 50.1 ± 0.5 kcal/mol
→ C=NS.PCC=S: Ea = 55.0 ± 0.5 kcal/mol
→ C=CN(P)S.C=S: Ea = 58.7 ± 0.5 kcal/mol
→ C=CSS.C=NP: Ea = 63.2 ± 0.5 kcal/mol
→ CC1PN(S)CS1: Ea = 68.3 ± 0.5 kcal/mol
→ SN1CSCCP1: Ea = 77.8 ± 0.6 kcal/mol
Reactions of CC[C@](CO)(SC)[C@H](F)Cl
→ CC/C(=C\O)C(F)Cl.CS: Ea = 74.0 ± 2.1 kcal/mol
→ CC/C(=C/O)C(F)Cl.CS: Ea = 74.5 ± 2.1 kcal/mol
→ C=O.CC[C@H](SC)[C@H](F)Cl: Ea = 94.5 ± 0.7 kcal/mol
Reactions of C=C(O)/N=C(\N)F
→ C/C(O)=N\C(=N)F: Ea = 21.3 ± 0.5 kcal/mol
Reactions of C=C=C1CC(=C)C(O)=N[SiH]1[SiH3]
→ C=C=C1CC(=C)C(=O)N[SiH]1[SiH3]: Ea = 31.7 ± 0.8 kcal/mol
→ C=C1CCC#C[SiH]([SiH3])/N=C\1O: Ea = 44.2 ± 0.8 kcal/mol
→ C#C[C@]12C[C@@]1(C)C(O)=N[Si@H]2[SiH3]: Ea = 47.9 ± 0.8 kcal/mol
→ C=C1C[C@]23C[C@]12[Si@@H]([SiH3])N=C3O: Ea = 66.2 ± 0.8 kcal/mol
→ C=C=C(CC=C)[SiH]([SiH3])N=C=O: Ea = 75.1 ± 0.8 kcal/mol
→ C=C=C1C[C@H]2C[SiH2][Si@H]1N=C2O: Ea = 103.1 ± 0.8 kcal/mol
Reactions of CC1CCN=C(Br)C1=O
→ CC1CC=NC(Br)=C1O: Ea = 77.9 ± 2.1 kcal/mol
→ C/C=C/C/N=C(/Br)C=O: Ea = 80.9 ± 0.7 kcal/mol
→ CC1=C([O-])C(Br)=[NH+]CC1: Ea = 93.9 ± 2.1 kcal/mol
Reactions of C/N=C(\O)C12[CH-][S+]1O2
→ C/N=C(\O)C(=O)C=S: Ea = 26.1 ± 2.1 kcal/mol
Reactions of ClC1=NCN2CC12
→ ClC1=CCNC=N1: Ea = 54.5 ± 0.5 kcal/mol
→ ClC1=CCN=CN1: Ea = 57.6 ± 0.5 kcal/mol
→ ClC1=NCN=CC1: Ea = 69.5 ± 2.1 kcal/mol
→ ClC1=CC=NCN1: Ea = 74.2 ± 0.5 kcal/mol
→ Cl[C@H]1[C@@H]2[C@H]3N2CN31: Ea = 95.3 ± 2.1 kcal/mol
Reactions of C[C@](N)([SiH3])[C@@H]1CO1
→ C/C(N)=C/CO[SiH3]: Ea = 31.0 ± 0.5 kcal/mol
→ C[C@@]1(N)C[C@@H]1O[SiH3]: Ea = 58.4 ± 2.1 kcal/mol
→ CC(N)([SiH3])CC=O: Ea = 59.4 ± 2.1 kcal/mol
→ C[C@@H]([SiH2]N)[C@@H]1CO1: Ea = 63.9 ± 0.5 kcal/mol